Computed activation energies (electronic energies, gas phase; relative to separate molecules; closed-shell steps only)

# CC1CNNCC1=N
* CC1C[N-]NCC1=[NH2+], Ea = 46.6 ± 0.6 kcal/mol  ([1,5] hydrogen shift)
* CC1CN=[NH+][CH-]C1=N.[H][H], Ea = 64.0 ± 0.6 kcal/mol  (loss of hydrogen)
* CC(CN)C(=N)C=N, Ea = 66.4 ± 0.6 kcal/mol
* CC1=C([NH-])CN[NH2+]C1, Ea = 67.9 ± 0.6 kcal/mol  (hydrogen shift)
* CC1[CH-]N[NH2+]CC1=N, Ea = 72.2 ± 0.6 kcal/mol  (hydrogen shift)
* CNNCC(C)C#N, Ea = 98.8 ± 0.6 kcal/mol
* CCCNNCC#N, Ea = 100.1 ± 0.6 kcal/mol
* C=NNCC(=N)CC, Ea = 105.8 ± 0.7 kcal/mol
# C#CC1=NCOCC1
* C#CC(=C)N=C.C=O, Ea = 54.0 ± 0.6 kcal/mol  (retro-[4+2] cycloaddition)
* C#C[C-](CCO)[N+]#C, Ea = 67.8 ± 0.6 kcal/mol
* C#C/C(C=C)=N/CO, Ea = 70.1 ± 0.6 kcal/mol
* C#CC(CC=O)N=C, Ea = 76.5 ± 0.6 kcal/mol
* C=C1C2=NCOCC12, Ea = 102.7 ± 0.6 kcal/mol
# CSCC(C)CCN
* C=C(C)CCN.CS, Ea = 70.0 ± 0.6 kcal/mol  (loss of methanethiol)
* C=CC(C)CSC.N, Ea = 72.2 ± 0.6 kcal/mol  (loss of ammonia)
* C=N.CSCC(C)C, Ea = 85.8 ± 2.1 kcal/mol
# C=C(C)[C@]12C[C@H]1O[C@H]2C(=O)Br
* CC1=C2[C@H](C(=O)Br)O[C@@H]2CC1, Ea = 54.5 ± 2.1 kcal/mol  ([1,3] shift of a group)
* C=C(C)C1=CC1O/C=C(\O)Br, Ea = 60.3 ± 0.8 kcal/mol
* C/C1=C2\CC2O/C=C(\Br)OC1, Ea = 63.7 ± 0.8 kcal/mol  ([3,3] sigmatropic shift)
* C=C1OC(C(=O)Br)C1=C(C)C, Ea = 76.9 ± 2.2 kcal/mol
* C=C1C[C@@](O)(Br)[C@@H]2O[C@@H]3C[C@@]132, Ea = 79.3 ± 0.8 kcal/mol
# C/C=C1/CCO1
* C=C.CC=C=O, Ea = 58.9 ± 0.3 kcal/mol  (retro-[2+2] cycloaddition)
* CCC1=[O+][CH-]C1, Ea = 84.1 ± 0.3 kcal/mol  ([1,4] hydrogen shift)
* CC=C=CCO, Ea = 92.4 ± 0.2 kcal/mol
# CCC1BC1.NNC1OCO1
* C=[O+][BH-]1CC1CC.NNC=O, Ea = 21.3 ± 0.8 kcal/mol
# CCC(S)=C=C(Cl)COC
* CCC(=S)C#CCOC.Cl, Ea = 34.4 ± 0.7 kcal/mol  (loss of hydrogen chloride)
* CCC(=S)/C=C(\Cl)COC, Ea = 41.1 ± 0.7 kcal/mol  ([1,3] hydrogen shift)
* C/C=C(\S)C#CCOC.Cl, Ea = 44.6 ± 0.7 kcal/mol  (loss of hydrogen chloride)
* C=C.COCC(Cl)C#CS, Ea = 60.2 ± 0.7 kcal/mol  (loss of ethylene)
# CP(C)C=C=O.O=C1OC1(S)Cl
* CP(C)/C=C(\O)SC1(Cl)OC1=O, Ea = 40.5 ± 0.9 kcal/mol  (addition)
# N=CC(=O)C=O.OC(F)CCl
* N=CC(=O)[C@H](O)O[C@@H](F)CCl, Ea = 24.5 ± 0.8 kcal/mol  (addition)
* N=C[C@](O)(C=O)O[C@@H](F)CCl, Ea = 41.1 ± 0.8 kcal/mol  (addition)
* N=CC=O.O=COC(F)CCl, Ea = 67.4 ± 0.8 kcal/mol
# CC#CO[C@H]1[C@H](C)N1C
* CC(=C=O)[C@H]1[C@H](C)N1C, Ea = 48.5 ± 0.7 kcal/mol  ([1,3] shift of a group)
* CC1=CN1C.CC=C=O, Ea = 54.9 ± 0.6 kcal/mol
# OCC(F)C1CC1
* C1CC1C1CO1.F, Ea = 59.7 ± 0.5 kcal/mol  (loss of hydrogen fluoride)
* F.O/C=C\C1CC1, Ea = 61.5 ± 0.5 kcal/mol  (loss of hydrogen fluoride)
* F.OCC=C1CC1, Ea = 66.8 ± 0.5 kcal/mol  (loss of hydrogen fluoride)
* F.O/C=C/C1CC1, Ea = 66.8 ± 0.5 kcal/mol  (loss of hydrogen fluoride)
* C=CCC(F)CO, Ea = 73.2 ± 2.1 kcal/mol
* C=C(C)C(F)CO, Ea = 74.8 ± 2.1 kcal/mol
* CC/C=C(/F)CO, Ea = 76.7 ± 2.1 kcal/mol
* FC1CCCOC1, Ea = 85.1 ± 0.5 kcal/mol
# CO[C@](F)(Cl)[C@@H]1O[C@@H]1N
* CO[C@](F)(Cl)[C@H](O)C=N, Ea = 27.4 ± 0.6 kcal/mol
* COC(F)(Cl)C(=O)CN, Ea = 36.7 ± 0.6 kcal/mol
* COC(F)(Cl)COC=N, Ea = 52.0 ± 0.7 kcal/mol